Addition, calculated (electronic energies, gas phase; relative to separate molecules; closed-shell steps only; machine-learned potential)

(reaction energy, barrier; kcal/mol)
C=CC(=C)C.O=C/C=C/CCl → C/C=C(/C)CC(=O)/C=C/CCl: -26.7 ± 0.8, 39.5 ± 0.8
CC(=O)CCN.CS → CSC(C)(O)CCN: -13.0 ± 0.6, 38.0 ± 0.6
Br.NCCc1ccccc1 → NCCC1=CC=CC(Br)C1: 11.9 ± 0.8, 41.0 ± 0.8
CC(=O)CCN.c1ccncc1 → C=C(CCN)OC1C=CC=CN1: 22.4 ± 0.8, 36.8 ± 0.8
C=CN(C)C.CC(=O)CN → C=C(CN)OCCN(C)C: 3.0 ± 0.7, 53.2 ± 0.7
C/C=C/C=O.N → CCC(N)C=O: -11.2 ± 0.4, 70.7 ± 0.4
C=C(C)CN.FB(F)F → C=C(C[NH3+])C[B-](F)(F)F: 5.1 ± 0.6, 45.7 ± 0.7
C=CC=O.P → C/C=C\OP: -19.6 ± 0.3, 38.4 ± 2.0
C#CCCN.C#N → N=CC=C=CCN: -11.7 ± 0.5, 33.9 ± 0.5
CBC.N#CCCN → CB(C)/N=C\CCN: -33.6 ± 0.6, 11.5 ± 0.6
C=COC.N/C=C\C=O → COC(C)N/C=C\C=O: -22.4 ± 0.6, 57.1 ± 0.7
CC(=O)/C=C/C=O.F → C/C(O)=C/C(F)C=O: -0.8 ± 0.6, 25.2 ± 0.6
NN.O=C/C=C\c1ccccc1 → NNC(C=O)Cc1ccccc1: -19.8 ± 0.8, 43.8 ± 0.9
C=CN(C)C.NCCCl → CC(NCCCl)N(C)C: -15.9 ± 0.6, 49.1 ± 0.6
CC(=O)OCN.F → CC(O)(F)OCN: 3.1 ± 0.5, 31.7 ± 0.5